Easiest reactions found, calculated (electronic energies, gas phase; products apart, ions in contact; closed-shell steps only; machine-learned potential)

Reactions of NNC(Br)Br
- Br.N/N=C/Br: ΔE = 0.54 ± 0.02 eV   activation energy 0.99 ± 0.02 eV
- Br.N/N=C\Br: ΔE = 0.25 ± 0.02 eV   activation energy 1.02 ± 0.02 eV
- BrC1N[NH2+]1.[Br-]: ΔE = 0.92 ± 0.02 eV   activation energy 2.31 ± 0.02 eV
- Br.NN[C]Br: ΔE = 1.78 ± 0.02 eV   activation energy 2.69 ± 0.02 eV

---

Reactions of N[C@@H](CO)[C@@](N)(Br)N=O
- N/C(Br)=N/O.N=CCO: ΔE = 0.28 ± 0.03 eV   activation energy 1.33 ± 0.03 eV
- N=C(Br)C(N)CO.N=O: ΔE = 1.07 ± 0.03 eV   activation energy 2.37 ± 0.09 eV
- C=C(N)C(N)(Br)N=O.O: ΔE = 0.50 ± 0.03 eV   activation energy 3.33 ± 0.03 eV

---

Reactions of C/C([SiH3])=C(\C)C(C)C
- CC(C)[C@@]1(C)[SiH2][C@@H]1C: ΔE = 0.47 ± 0.03 eV   activation energy 2.98 ± 0.09 eV
- CC1=C(C)C(C)C[SiH2]1.[H][H]: ΔE = 0.36 ± 0.02 eV   activation energy 3.34 ± 0.02 eV
- C.C/C=C(\C)C(C)=[SiH2]: ΔE = 1.47 ± 0.02 eV   activation energy 3.57 ± 0.09 eV
- C.C/C=C(/C)C(C)=[SiH2]: ΔE = 1.59 ± 0.02 eV   activation energy 3.71 ± 0.09 eV